Isomers, calculated energies in kJ/mol (gas phase, electronic energies; best shapes found; from a machine-learned potential, ±3 kJ/mol)

isomer,energy
COC[C@@H]1C(=O)N[C@H]1OC(C)=O,0
COCC(C=N)C(=O)OC(C)=O,29
COCC(=C=O)C(N)OC(C)=O,60
COC[C@@H]1C(O)=N[C@H]1OC(C)=O,76

---

isomer,energy
CC(=O)O[C@@H]1NC(=O)[C@H]1O,0
CC(=O)O/C=N\C(=O)CO,12
CC(=O)O[C@H]1[C@H](O)N1C=O,85

---

isomer,energy
C#C[C@@H](C)O[C@H](F)C(C)=O,0
CC1=C=CO[C@H](C)[C@@H](F)O1,36
CC(=O)[C@@H](F)OC1=C[C@H]1C,81

---

isomer,energy
CC1CC(Br)=NN1,0
C=CC/C(Br)=N\N,72
N=NC1(Br)CCC1,103
C[C@@H]1C[C@]1(Br)N=N,117